Calculated relative energies of isomers, kcal/mol (gas phase, no zero-point energy; best shapes found; from a machine-learned potential, ±0.6 kcal/mol)

CC1=[N+]([O-])[C@@H](C)[C@@H](C)C1 < C=CCC(C)(CC)N=O < C[C@H]1C[C@](C)(N=O)[C@H]1C
0.0, 29.1, 29.5

CC(C)C(=O)PO < C[C@H]1C[C@]1(O)PO < CCC/C(O)=[PH+]/[O-]
0.0, 21.6, 23.2